Computed activation energies (electronic energies, gas phase; ±0.9 kcal/mol)

From S=C(COc1ccccc1)OCBr
  C=C(OCBr)SC1C=CC=CC1=O   activation energy 43.7 kcal/mol  ([3,3] sigmatropic shift)
  BrCO[C@@]12COC3=C[C@@H](C=C[C@@H]31)S2   activation energy 52.5 kcal/mol
  O=CBr.S=CCOc1ccccc1   activation energy 71.4 kcal/mol
  O=CBr.S[C]COc1ccccc1   activation energy 77.5 kcal/mol